Calculated reactions (gas phase, electronic energies; machine-learned potential)

# BC(F)(C#CN)N1CO1
* NC#C/C([BH2-]F)=[N+]1/CO1, barrier 18 ± 3 kJ/mol


# C=C(C)OPC(C)(C)F
* C=C(C)OC(C)(C)PF, barrier 191 ± 3 kJ/mol
* C=C(C)OP=C(C)C.F, barrier 218 ± 3 kJ/mol
* C=C(C)OPC(=C)C.F, barrier 228 ± 3 kJ/mol
* C#CC.CC(C)(F)PO, barrier 326 ± 3 kJ/mol
* C=CC.CC(C)(F)P=O, barrier 351 ± 3 kJ/mol
* C=C=C.CC(C)(F)PO, barrier 353 ± 3 kJ/mol
* C.C=C(C)O/P=C(\C)F, barrier 389 ± 9 kJ/mol